Computed reactant, transition state and product (electronic energies, gas phase; machine-learned potential, ±0.6 kcal/mol)

CC1=COCC(N)(F)C1 → CC1=COCC(=N)C1.F (loss of hydrogen fluoride)

19
reactant, positions in Å
C -1.525 0.029 2.129
C -0.553 0.297 1.024
C 0.240 1.370 1.045
O 1.147 1.710 0.084
C 0.967 1.035 -1.144
C 0.751 -0.454 -0.953
N 0.656 -1.094 -2.214
F 1.864 -0.925 -0.227
C -0.472 -0.701 -0.095
H -1.309 -0.926 2.612
H -2.547 -0.026 1.748
H -1.488 0.809 2.886
H 0.244 2.078 1.861
H 0.097 1.440 -1.668
H 1.865 1.213 -1.731
H 0.415 -2.070 -2.110
H 1.529 -1.032 -2.717
H -1.365 -0.659 -0.722
H -0.406 -1.715 0.311

19
transition state, 47 kcal/mol above the reactant
C -0.870 -0.270 2.259
C -0.615 0.407 0.958
C -0.053 1.602 0.816
O 0.259 2.072 -0.457
C 0.943 1.100 -1.212
C 0.251 -0.225 -1.211
N 0.587 -1.156 -2.053
F 1.073 -1.866 0.152
C -0.923 -0.336 -0.317
H -0.266 -1.177 2.292
H -1.920 -0.553 2.355
H -0.606 0.373 3.098
H 0.218 2.278 1.613
H 1.044 1.482 -2.228
H 1.940 0.910 -0.796
H 0.546 -2.060 -1.549
H 1.420 -1.008 -2.603
H -1.741 0.178 -0.844
H -1.179 -1.375 -0.150

19
product, +5 kcal/mol relative to the reactant
C -0.841 0.131 2.465
C -0.224 0.441 1.137
C 0.198 1.670 0.835
O 0.786 2.037 -0.346
C 1.370 0.958 -1.058
C 0.427 -0.207 -1.168
N 0.110 -0.780 -2.259
F -1.607 -2.763 -2.159
C -0.128 -0.681 0.141
H -0.273 -0.642 2.986
H -1.857 -0.244 2.342
H -0.875 1.013 3.100
H 0.096 2.511 1.505
H 1.642 1.343 -2.037
H 2.273 0.629 -0.531
H -0.974 -2.063 -2.268
H 0.565 -0.359 -3.065
H -1.100 -1.145 -0.029
H 0.524 -1.472 0.529

Bond lengths, start to saddle to product (Å; atoms in order): C6-F8 1.41, 2.29, 3.41; N7-H16 1.01, 1.04, 1.68; F8-H16 2.64, 1.79, 0.95